Calculated relative energies of isomers, kJ/mol (gas phase, electronic energies; best shapes found; ±4 kJ/mol)

| isomer | energy |
|---|---|
| CC(N)([O-])COc1ccccc1 | 0 |
| CC(N)(O)[CH-]Oc1ccccc1 | 102 |
| [CH2-]C(N)(O)COc1ccccc1 | 135 |

| isomer | energy |
|---|---|
| CC(N)([O-])Cc1ccc(C#N)cc1 | 0 |
| CC(N)(O)[CH-]c1ccc(C#N)cc1 | 4 |
| CC(N)(O)Cc1[c-]cc(C#N)cc1 | 51 |
| [CH2-]C(N)(O)Cc1ccc(C#N)cc1 | 129 |